[1,3] hydrogen shift, calculated reaction energy and barrier (gas phase, electronic energies; closed-shell steps only; from a machine-learned potential)

(reaction energy, barrier; kcal/mol)
- C=NC(C)(S)C(N)N → C=[NH+]C(C)([S-])C(N)N: 16.5 ± 0.6, 31.5 ± 0.6
- SC1=N[C@H]2NC[C@@H]1CON2 → S=C1N[C@H]2NC[C@@H]1CON2: -11.0 ± 0.7, 32.2 ± 0.7
- C[C@H]1OC(O)=N[C@@H](C)O1 → C[C@H]1OC(=O)N[C@@H](C)O1: -10.3 ± 0.6, 36.1 ± 0.6
- CC(=O)NCO/C=C/B(O)O → C/C(O)=N\CO/C=C/B(O)O: 12.9 ± 0.8, 46.0 ± 0.8
- O=C(CC1CO1)OP(=O)(O)O → O=C(CC1CO1)OP(=O)([O-])[OH2+]: 30.0 ± 0.8, 47.5 ± 0.8
- CC(=O)OP(=O)(O)O → CC(=O)[OH+]P(=O)([O-])O: 32.9 ± 0.6, 48.2 ± 0.6
- CS(=O)CO/C=C/C1CC1 → C[S+](O)[CH-]O/C=C/C1CC1: 27.6 ± 0.7, 49.4 ± 0.7
- CNC1=CCCPN1C → C/N=C1/CCCPN1C: -3.1 ± 0.6, 55.9 ± 0.6
- N#CCCO/C=C/[N+](=O)[O-] → N#CCCOC=C=[N+]([O-])O: 39.0 ± 0.7, 58.9 ± 0.7
- C[C@H]1O[C@@](C)(O)CC(=S)[C@@H]1C → C[C@H]1O[C@@](C)(O)C=C(S)[C@@H]1C: 3.9 ± 0.8, 61.2 ± 0.8
- CC1=CCC(=S)C(S)O1 → CC1=CCC(S)=C(S)O1: -1.4 ± 0.6, 61.4 ± 0.6
- O/C=C/OCC1CCC1 → O=CCOCC1CCC1: -7.7 ± 0.4, 63.2 ± 0.4
- C/C([SiH3])=[O+]\[B-](F)(F)F → CC(=[SiH2])[OH+][B-](F)(F)F: 29.7 ± 0.6, 64.2 ± 0.6
- C=C(N)/C=C/CBr → CC(=N)/C=C/CBr: -2.9 ± 0.5, 64.3 ± 0.5
- C=COC[N+](=O)[O-] → C=CO/C=[N+](\[O-])O: 16.8 ± 0.5, 65.8 ± 0.5
- N#CCO/C=C\CN → N#CCO/C=[C-]\C[NH3+]: 62.9 ± 0.6, 66.1 ± 0.6
- C=C(O)C(=O)C(C)Br → CC(=O)C(=O)C(C)Br: -5.1 ± 0.6, 66.2 ± 0.6
- C=C(C)C(=O)CF → C=C(C)/C(O)=C\F: 11.8 ± 0.5, 66.6 ± 0.5
- CC/C(S)=C\C(C)=O → CCC(S)=C=C(C)O: 25.7 ± 0.6, 68.9 ± 0.6
- CC(=O)CCO/C=C/C(C)(C)C → C=C(O)CCO/C=C/C(C)(C)C: 11.6 ± 0.5, 69.1 ± 0.5
- CC(=O)C/C=C\OCCC#N → C/C(O)=C/C=C\OCCC#N: 6.5 ± 0.8, 69.4 ± 0.8
- C=COCC(C)=O → C=COCC(=C)O: 10.9 ± 0.3, 69.9 ± 0.3
- CN[C@]1(C)[C@H](C)C(N)=CN1C → CN[C@]1(C)[C@H](C)C(=N)CN1C: -4.0 ± 0.8, 75.2 ± 0.8
- C=CC/C=C/OCC(=O)O → C=CC/C=C/OC=C(O)O: 24.3 ± 0.4, 75.7 ± 0.4
- C=C1CC(CCl)=C1C → CC1=CC(CCl)=C1C: 32.5 ± 0.6, 87.7 ± 0.6